Computed reactant, transition state and product (gas phase, no zero-point energy; from a machine-learned potential, ±0.6 kcal/mol)

C=C1O[C@H]2CN(N)[C@@H]12 → CC1=CC(CN=N)O1

Reactant (Å):
C -0.520 0.846 2.096
C -0.012 -0.015 1.221
O -0.370 -1.338 1.031
C 0.547 -1.457 -0.091
C -0.138 -1.028 -1.388
N 0.442 0.330 -1.238
N -0.465 1.398 -1.386
C 0.995 0.009 0.105
H -1.309 0.553 2.772
H -0.113 1.842 2.153
H 1.167 -2.342 -0.031
H -1.225 -1.061 -1.299
H 0.182 -1.515 -2.307
H -0.970 1.566 -0.516
H 0.064 2.229 -1.613
H 1.994 0.384 0.300

Transition state (Å), 35.3 kcal/mol above it:
C -0.546 1.088 1.576
C 0.213 -0.028 1.226
O -0.394 -1.254 0.976
C 0.575 -1.480 -0.100
C -0.068 -0.996 -1.379
N 0.282 0.446 -1.278
N -0.751 1.231 -1.045
C 1.252 -0.171 0.302
H -1.458 0.920 2.135
H 0.001 1.988 1.827
H 1.032 -2.463 -0.053
H -1.143 -1.171 -1.410
H 0.409 -1.389 -2.275
H -0.961 1.241 0.266
H -0.407 2.187 -1.160
H 2.233 0.253 0.204

Product (Å), at -9.8 kcal/mol:
C -0.257 1.078 2.321
C 0.167 0.178 1.233
O -0.747 -0.680 0.627
C 0.371 -1.140 -0.216
C 0.070 -0.949 -1.681
N -0.039 0.472 -2.010
N -1.176 0.768 -2.415
C 1.248 -0.155 0.518
H -0.608 0.502 3.176
H 0.573 1.706 2.632
H 0.562 -2.191 -0.003
H -0.847 -1.476 -1.949
H 0.909 -1.342 -2.258
H -1.077 1.711 1.982
H -1.156 1.776 -2.615
H 2.276 0.148 0.469

Bond lengths, start to saddle to product (Å; atoms in order): N6-C8 1.49, 1.95, 2.90; N7-H14 1.02, 1.33, 4.50; C1-H14 2.75, 1.38, 1.09